Loss of hydrogen chloride, calculated reaction energy (electronic energies, gas phase; products apart; closed-shell steps only; from a machine-learned potential, ±0.6 kcal/mol)

reaction energy in kcal/mol
CC1=C([C@@H](C)Cl)C[C@@H]1O>>C=C1/C(=C\C)CC1O.Cl  18.7
N=C(Br)/C(N)=N/CCl>>C=NC(=N)C(=N)Br.Cl  27.1
C/C=C(\C[SiH3])CC(C)(Cl)PC>>C=C(C/C(=C/C)C[SiH3])PC.Cl  18.3
C=N[C@@H](Cl)[C@@H](N)[C@H](C)Cl>>C=NC(Cl)C(=N)CC.Cl  12.4
CCC(=O)OCCCl>>C=COC(=O)CC.Cl  18.0
COC(=O)N(C)CCl>>CN1CCOC1=O.Cl  1.6
CC[C@@](C)(Cl)O[C@H](C)O>>C/C=C(\C)OC(C)O.Cl  20.6
C[C@@H]1S[C@](C)(Cl)COC1=S>>CC1=COC(=S)C(C)S1.Cl  11.3
C=C=C1OC[C@@H](Cl)[C@]1(Cl)CCl>>C=C=C1OC=CC1(Cl)CCl.Cl  13.9
CN[C@@]1(Cl)OCO[C@@H]1SC>>C/N=C1/OCOC1SC.Cl  9.7
C=CC/C(Cl)=C/C>>C=CC=C=CC.Cl  27.3
CC/C=C(\F)Cl>>CCC#CF.Cl  44.9
NC1=N[C@@H](Br)C[C@H]1Cl>>Cl.NC1=NC(Br)C=C1  16.1
CC1=C([C@@H](C)Cl)C[C@@H]1O>>C/C=C1/CC(O)=C1C.Cl  13.5
C=C=NC(C)(Cl)C=C>>C#C/N=C(/C)C=C.Cl  22.2